N#CC1CO1 with 10 partners: lowest computed barriers found (electronic energies, gas phase; reactants and products apart; closed-shell steps only; ±0.5 kcal/mol)

| partner | products | barrier (kcal/mol) | reaction energy (kcal/mol) |
|---|---|---|---|
| phosphine | N=C(P)C1CO1 | 52.7 | -10.6 |
| hydrogen fluoride | N=C(F)C1CO1 | 47.5 | -6.7 |
| 2-methoxybutadiene | COC1=CCN=C(C2CO2)C1 | 26.1 | -28.5 |
| methanethiol | CSC(=N)C1CO1 | 47.2 | -15.8 |
| hydrogen sulfide | N=C(S)C1CO1 | 48.9 | -12.0 |
| furan | C1=C[C@@H]2O[C@H]1N=C2[C@@H]1CO1 | 30.9 | 12.8 |
| vinyl alcohol | N=C(CC=O)C1CO1 | 20.4 | -19.7 |
| performic acid | O=CO.[O-][N+]#CC1CO1 | 42.3 | -11.0 |
| methylamine | CNCC(O)C#N | 44.4 | -36.0 |
| hydroxyborane | OB/N=C/C1CO1 | 21.1 | -34.1 |